Calculated reactions, lowest barriers found (gas phase, electronic energies; products apart; ±0.7 kcal/mol)

reaction, reaction energy, barrier (kcal/mol)
COC(C)(C=O)OC(=O)F -> C=C(C=O)OC.O=C(O)F | 13.9 | 32.2
COC(C)(C=O)OC(=O)F -> COC(C)=C=O.O=C(O)F | 27.2 | 50.0
COC(C)(C=O)OC(=O)F -> CC(=O)C=O.COC(=O)F | 6.0 | 73.5
COC(C)(C=O)OC(=O)F -> C=C(C=O)OC(=O)F.CO | 22.4 | 74.9